Isomers by computed energy, kJ/mol (gas phase, electronic energies; best shapes found; from a machine-learned potential, ±3 kJ/mol)

N#CCCC(CN)CN  0
NCC1(CN)CC[C]N1  149
NC[C@H]1CC[C]N[C@@H]1N  151
NCC1CC[C]NNC1  265